Easiest reactions found, calculated (electronic energies, gas phase; reactants and products apart)

{"reactant": "NC(=O)CCC(=O)C=O", "reactions_kcal_mol": [{"product": "NC1(O)CC=C(C=O)O1", "barrier": 37.5, "reaction_energy": 17.0, "error": 0.6}, {"product": "NC1=CCC(=O)C(O)O1", "barrier": 39.8, "reaction_energy": 14.3, "error": 0.7}, {"product": "N=C(O)CCC(=O)C=O", "barrier": 46.7, "reaction_energy": 13.3, "error": 0.6, "type": "[1,3] hydrogen shift"}, {"product": "O=CC1(O)CCC(=O)N1", "barrier": 47.6, "reaction_energy": -7.4, "error": 0.6}, {"product": "NC1=CCC(O)(C=O)O1", "barrier": 50.5, "reaction_energy": 18.0, "error": 0.7}, {"product": "N=C1CCC(O)(C=O)O1", "barrier": 53.3, "reaction_energy": 9.2, "error": 0.6}]}
{"reactant": "C#CC1CCC1.C#[N+][O-]", "reactions_kcal_mol": [{"product": "c1cc(C2CCC2)on1", "barrier": 12.6, "reaction_energy": -81.5, "error": 0.6, "type": "[3+2] cycloaddition"}, {"product": "c1nocc1C1CCC1", "barrier": 15.2, "reaction_energy": -78.0, "error": 0.7, "type": "[3+2] cycloaddition"}, {"product": "C#[N+]/C=C(\\[O-])C1CCC1", "barrier": 60.5, "reaction_energy": -57.4, "error": 0.6}]}
{"reactant": "O=CCCC(=O)Cc1ccccc1", "reactions_kcal_mol": [{"product": "OC1CC=C(Cc2ccccc2)O1", "barrier": 46.4, "reaction_energy": 5.3, "error": 0.5}, {"product": "O=C1CC=COC2(C=CC=CC2)C1", "barrier": 62.7, "reaction_energy": 36.5, "error": 0.6}, {"product": "O=CC/C=C(\\O)Cc1ccccc1", "barrier": 74.6, "reaction_energy": 10.3, "error": 0.6, "type": "[1,3] hydrogen shift"}, {"product": "Cc1ccccc1.O=C=CCC=O", "barrier": 88.5, "reaction_energy": 30.3, "error": 0.5}]}
{"reactant": "COC#CC(Br)=C=O", "reactions_kcal_mol": [{"product": "COC(Br)=C=C=C=O", "barrier": 50.8, "reaction_energy": -0.7, "error": 2.1, "type": "[1,3] shift of a group"}, {"product": "C=[O+]/[C-]=C/C(Br)=C=O", "barrier": 61.8, "reaction_energy": 42.3, "error": 0.6, "type": "[1,4] hydrogen shift"}, {"product": "O=CC(Br)=C=C1CO1", "barrier": 77.1, "reaction_energy": 0.4, "error": 0.6}]}
{"reactant": "C#COC(O)/C=N/C", "reactions_kcal_mol": [{"product": "CN(C=C=O)/C=C\\O", "barrier": 23.9, "reaction_energy": -20.0, "error": 0.6, "type": "[3,3] sigmatropic shift"}, {"product": "C/N=C/C=O.C=C=O", "barrier": 24.8, "reaction_energy": -20.4, "error": 0.6, "type": "loss of ketene"}, {"product": "C/N=C/C(O)C=C=O", "barrier": 43.1, "reaction_energy": -35.4, "error": 0.6, "type": "[1,3] shift of a group"}, {"product": "C=C=O.CN=C=CO", "barrier": 47.5, "reaction_energy": 3.5, "error": 0.6, "type": "loss of ketene"}, {"product": "C#CO.C/N=C/C=O", "barrier": 49.3, "reaction_energy": 13.2, "error": 0.6}]}
{"reactant": "CC(C)(Cl)C(O)C[SiH3]", "reactions_kcal_mol": [{"product": "C=CC(C)(C)Cl.O[SiH3]", "barrier": 39.4, "reaction_energy": -3.6, "error": 0.6}, {"product": "C=C(C)C(O)C[SiH3].Cl", "barrier": 45.5, "reaction_energy": 22.7, "error": 0.6, "type": "loss of hydrogen chloride"}, {"product": "CC(C)=C(O)C[SiH3].Cl", "barrier": 54.5, "reaction_energy": 18.2, "error": 0.6, "type": "loss of hydrogen chloride"}, {"product": "CC(C)(Cl)/C=C/[SiH3].O", "barrier": 68.4, "reaction_energy": 15.3, "error": 0.6, "type": "loss of water"}, {"product": "CC(C)(Cl)C=O.C[SiH3]", "barrier": 87.4, "reaction_energy": 14.7, "error": 0.6}, {"product": "CC(C)Cl.O=CC[SiH3]", "barrier": 92.9, "reaction_energy": 15.8, "error": 0.6}]}
{"reactant": "C#Cc1ccc(C)cc1.C=CO", "reactions_kcal_mol": [{"product": "C#CC1=CC=C(C)CC1CC=O", "barrier": 43.1, "reaction_energy": -1.0, "error": 0.5, "type": "addition"}, {"product": "C#CC1=C[C@H]([C@H](C)O)C(=C)C=C1", "barrier": 46.7, "reaction_energy": 7.7, "error": 0.5, "type": "addition"}, {"product": "C#C[C@H]1C=CC(C)=C[C@@H]1CC=O", "barrier": 48.0, "reaction_energy": 5.2, "error": 0.5, "type": "addition"}]}
{"reactant": "CS(=O)C(=O)CCC=O", "reactions_kcal_mol": [{"product": "CSO.O=C1CC=CO1", "barrier": 34.3, "reaction_energy": 2.5, "error": 0.7}, {"product": "CSO.O=C=CCC=O", "barrier": 37.3, "reaction_energy": 23.7, "error": 0.6}, {"product": "CS(=O)C(=O)C/C=C\\O", "barrier": 44.5, "reaction_energy": 3.6, "error": 0.6}, {"product": "CS(=O)C1=CCC(O)O1", "barrier": 46.7, "reaction_energy": 8.7, "error": 0.6}, {"product": "CS(=O)C1(O)CC=CO1", "barrier": 50.7, "reaction_energy": 4.6, "error": 0.6}, {"product": "CSC(=O)CCC(=O)O", "barrier": 69.6, "reaction_energy": -47.6, "error": 0.7}]}